Easiest reactions found, calculated (gas phase, electronic energies; products apart, ions in contact; closed-shell steps only; ±3 kJ/mol)

reaction, barrier, reaction energy (kJ/mol)
NCO[C@@H](Cl)[C@@H](CF)NN>>Cl.NCO/C=C(\CF)NN  181  71
NCO[C@@H](Cl)[C@@H](CF)NN>>C=N.NN[C@H](CF)[C@@H](O)Cl  207  68
NCO[C@@H](Cl)[C@@H](CF)NN>>NCO/C=C(/CF)N[NH3+].[Cl-]  242  42
NCO[C@@H](Cl)[C@@H](CF)NN>>NCO/C=C(\CF)N[NH3+].[Cl-]  262  40
NCO[C@@H](Cl)[C@@H](CF)NN>>C=C(NN)C(Cl)OCN.F  296  28
NCO[C@@H](Cl)[C@@H](CF)NN>>NCO.NN/C(=C\Cl)CF  348  61